Isomers, calculated energies in kcal/mol (gas phase, no zero-point energy; best shapes found)

CCCC(=O)CC=O < CC/C=C(\O)CC=O < CCC1OCC=C1O < CC/C=C1/CC(O)O1 < C/C=C/[C@@]1(O)C[C@H]1O
0.0, 8.8 ± 0.3, 11.7 ± 0.3, 20.9 ± 0.3, 30.3 ± 0.3

---

C[C@H]1[C@@H]2CN[C@H]1C[C@@H]2OCF < C=C[C@@H]1C[C@H](OCF)CCN1 < FCO[C@@H]1CCN2CC[C@@H]2C1 < C/C=C\CC(CC=N)OCF < C=C[C@H](C[C@@H](C)OCF)N=C < C=C[C@@H]1C[C@H](OCF)[CH-]C[NH2+]1
0.0, 7.3 ± 0.8, 16.2 ± 0.8, 17.5 ± 0.8, 24.9 ± 0.8, 77.6 ± 0.8

---

O=C(CF)CCCl < O/C(=C\CCl)CF < C=CC(O)(Cl)CF
0.0, 8.8 ± 0.5, 10.8 ± 0.5

---

C=C1C(SC)=C1C1=NN1 < C#CC(=C=C1NN1)SC < C#CC(=C=C1[N-][NH2+]1)SC
0.0, 0.7 ± 0.6, 18.6 ± 0.6

---

O=CC/C(O)=C/Br < O=C1C[C@@H](O)[C@H]1Br < O/C=C/C(O)=C/Br < OC1C/C(=C/Br)O1
0.0, 3.6 ± 0.5, 3.7 ± 0.5, 14.7 ± 0.5

---

BNC1(/C=C\C)CNOC1 < B/C(C)=C\C1(N)CNOC1 < B[C@@H](C)[C@H](N)C1=CONC1 < B[C@@H](C)[C@H](N)C1=CNOC1 < B[C@@H](C)[C@@H]1N[C@@]12CNOC2
0.0, 30.4 ± 0.7, 31.3 ± 0.7, 35.3 ± 0.7, 44.8 ± 0.7

---

CC1=C(C)NC(C)(C)CC1 < CC1(C)CC[C@@]2(C)C[C@H]2N1 < CC[C@@]1(C)C[C@H]1N=C(C)C
0.0, 15.9 ± 0.7, 25.5 ± 0.7

---

C=CC1=NCC1OC < COC1CN2CC=C12 < COC1=C2[CH-]C[NH+]2C1
0.0, 39.6 ± 0.6, 88.8 ± 0.6

---

CCOC(=N)C(=O)SC ≈ CSC(=O)C(=N)CCO < CSC(=O)C1(N)CCO1
0.0, 0.0, 10.1 ± 0.7

---

O=C1CC(C/C=N/O)CCN1 < O/N=C/CC1CCN=C(O)C1 < O=C1CC(/C=C/NO)CCN1 < C=CC(C/C=N/O)CC(N)=O
0.0, 9.8 ± 0.8, 13.6 ± 0.8, 15.3 ± 0.8